Calculated barriers for different R in [R]NC(=S)N[SiH3] ([1,3] hydrogen shift) (electronic energies, gas phase; closed-shell steps only; lowest routes found)

R = difluoromethyl: FC(F)NC(=S)N[SiH3] → FC(F)N/C(S)=N\[SiH3]

R,barrier / kJ/mol,reaction energy / kJ/mol
H,163 ± 2,65 ± 2
difluoromethyl,164 ± 2,71 ± 2
benzyl,165 ± 4,77 ± 4
fluoro,168 ± 2,66 ± 2
phenyl,170 ± 3,75 ± 3
4-aminophenyl,171 ± 4,75 ± 4
methoxy,178 ± 2,74 ± 2